[1,3] shift of a group: 6 computed examples (gas phase, electronic energies; closed-shell steps only; from a machine-learned potential)

(barrier; kJ/mol)
CC1(C)C(=C=S)C1F | CC1(C)C(=S)/C1=C\F | 178 ± 9
C=C(C)C1(C)NC1=C | C=C1CC(C)=C(C)N1 | 205 ± 2
N=C=NCS | C=NC(=N)S | 210 ± 2
C#CC1(N)CCO1 | NC1=C=COCC1 | 220 ± 2
C=COC(=S)OC(=C)C | C=COC(=S)CC(C)=O | 247 ± 3
CC1=C(N(C)C)C1C | CN(C)C1=CC1(C)C | 365 ± 2